Calculated reactions, lowest barriers found (gas phase, electronic energies; relative to separate molecules; products apart, ions in contact; closed-shell steps only)

C=C(C)C(C)(CF)SC

| product | reaction energy (kJ/mol) | barrier (kJ/mol) |
|---|---|---|
| C=S.CC(C)=C(C)CF | 114 ± 3 | 178 ± 3 |

C/N=C1/CN2NN12.C=NC1(S)CC1

| product | reaction energy (kJ/mol) | barrier (kJ/mol) |
|---|---|---|
| C=NC1(S/C(CN2NN2)=N\C)CC1 | -90 ± 4 | 206 ± 4 |

C/N=C(/O)C12[CH-][S+]1O2.CC(=O)B1CO1

| product | reaction energy (kJ/mol) | barrier (kJ/mol) |
|---|---|---|
| C/N=C(/OB(OC)C(C)=O)C12[CH-][S+]1O2 | -285 ± 4 | 74 ± 4 |
| C/N=C(/O)C(=O)C1[O+]=C(C)[B-]2(CO2)S1 | -208 ± 4 | 83 ± 9 |

CCCN(C=N)NSC

| product | reaction energy (kJ/mol) | barrier (kJ/mol) |
|---|---|---|
| C=CC.CSN/N=C\N | 76 ± 3 | 276 ± 3 |
| CSNN1CCCC1N | -22 ± 3 | 329 ± 3 |
| C=N.CCC/N=N/SC | 90 ± 3 | 337 ± 9 |

C/C=C1\SCC[SiH2]S1

| product | reaction energy (kJ/mol) | barrier (kJ/mol) |
|---|---|---|
| CC1[SiH2]CCSC1=S | 31 ± 2 | 183 ± 2 |
| C=C[SiH2]SC(=S)CC | 47 ± 2 | 218 ± 2 |
| CCC1=[S+]CC[SiH-]S1 | 129 ± 2 | 237 ± 9 |
| CC#CSCC[SiH2]S | 115 ± 2 | 280 ± 2 |
| C=C[SiH2]S/C(S)=C/C | 82 ± 2 | 299 ± 9 |
| C[C@@H]1S[C@]12CC[SiH2]S2 | -13 ± 2 | 300 ± 9 |

C=N[C@@H](C)[C@H](N)/C=C(\N)Cl

| product | reaction energy (kJ/mol) | barrier (kJ/mol) |
|---|---|---|
| C=N[C@@H](C)[C@H](N)C=C=N.Cl | 97 ± 3 | 205 ± 3 |
| C=N[C@@H](C)[C@H](N)CC(=N)Cl | -27 ± 3 | 295 ± 3 |

FC1(Br)CCC(=S)S1

| product | reaction energy (kJ/mol) | barrier (kJ/mol) |
|---|---|---|
| F[C-]1CCC(=S)[S+]1Br | 153 ± 2 | 192 ± 2 |
| Br.FC1=CCC(=S)S1 | 88 ± 2 | 198 ± 2 |
| FC(=S)CCC(=S)Br | 67 ± 2 | 259 ± 2 |
| F.S=C1CC=C(Br)S1 | 52 ± 2 | 263 ± 2 |
| FC1(Br)CC=C(S)S1 | 39 ± 2 | 264 ± 2 |
| FC(S)(Br)CC=C=S | 127 ± 2 | 279 ± 3 |
| F[C@@H]1SC(=S)C[C@@H]1Br | -1 ± 2 | 311 ± 2 |

CC([O-])(F)/C=C\C#N

| product | reaction energy (kJ/mol) | barrier (kJ/mol) |
|---|---|---|
| CC(=O)/C=C\C#N.[F-] | 1 ± 2 | 24 ± 2 |
| [CH2-]C(O)(F)/C=C\C#N | 146 ± 2 | 214 ± 3 |